Computed reactions and their energies (electronic energies, gas phase; products apart; closed-shell steps only; from a machine-learned potential, ±0.03 eV)

{
  "reactant": "CC/C=C1\\C\\C1=C(\\C)F",
  "reactions_ev": [
    {
      "product": "C=C(F)C1=C(CCC)C1",
      "reaction_energy": 0.15,
      "type": "[1,5] hydrogen shift"
    },
    {
      "product": "C/C=C/C(C)=C=C(C)F",
      "reaction_energy": -0.65
    },
    {
      "product": "C/C=C/C1=C(C(C)F)C1",
      "reaction_energy": 0.06,
      "type": "[1,5] hydrogen shift"
    },
    {
      "product": "C=C=C1C/C1=C\\CC.F",
      "reaction_energy": 1.19,
      "type": "loss of hydrogen fluoride"
    },
    {
      "product": "CC(F)C1=C(C2CC2)C1",
      "reaction_energy": 0.52
    },
    {
      "product": "C/C(F)=C1\\C=CCCC1",
      "reaction_energy": -2.11
    }
  ]
}

{
  "reactant": "FC(Cl)Cc1ccc(Cl)cc1",
  "reactions_ev": [
    {
      "product": "Cl.F/C=C/c1ccc(Cl)cc1",
      "reaction_energy": 0.83,
      "type": "loss of hydrogen chloride"
    },
    {
      "product": "Cl/C=C/c1ccc(Cl)cc1.F",
      "reaction_energy": 0.57,
      "type": "loss of hydrogen fluoride"
    },
    {
      "product": "FC(Cl)C=C1C=CC(Cl)C=C1",
      "reaction_energy": 1.26,
      "type": "[1,5] hydrogen shift"
    }
  ]
}

{
  "reactant": "CCC(CCF)SC",
  "reactions_ev": [
    {
      "product": "C=CC(CC)SC.F",
      "reaction_energy": 0.54,
      "type": "loss of hydrogen fluoride"
    },
    {
      "product": "CC/C=C/CF.CS",
      "reaction_energy": 1.01,
      "type": "loss of methanethiol"
    },
    {
      "product": "C.C[C@@H]1S[C@H]1CCF",
      "reaction_energy": 0.56,
      "type": "loss of methane"
    }
  ]
}

{
  "reactant": "C[C@@H]1C[Si@@]1(C)C(C)(C)SN",
  "reactions_ev": [
    {
      "product": "C=C[Si](C)(C)C(C)(C)SN",
      "reaction_energy": -0.8
    },
    {
      "product": "C=C.C=[Si](C)C(C)(C)SN",
      "reaction_energy": 1.54,
      "type": "loss of ethylene"
    }
  ]
}

{
  "reactant": "C/C=C(\\CC)C(C)S",
  "reactions_ev": [
    {
      "product": "CCC1(CC)SC1C",
      "reaction_energy": -0.23
    },
    {
      "product": "C/C=C\\CC.CC=S",
      "reaction_energy": 1.07
    }
  ]
}

{
  "reactant": "FCC(F)CC1CC1",
  "reactions_ev": [
    {
      "product": "F.FC/C=C/C1CC1",
      "reaction_energy": 0.59,
      "type": "loss of hydrogen fluoride"
    },
    {
      "product": "C=C(C)CC(F)CF",
      "reaction_energy": -0.35
    },
    {
      "product": "C=CCCC(F)CF",
      "reaction_energy": -0.25
    },
    {
      "product": "CC/C=C\\C(F)CF",
      "reaction_energy": -0.23
    }
  ]
}

{
  "reactant": "CPCC(O)CSC",
  "reactions_ev": [
    {
      "product": "CP/C=C/CSC.O",
      "reaction_energy": 0.6,
      "type": "loss of water"
    },
    {
      "product": "CPC/C=C/SC.O",
      "reaction_energy": 0.61,
      "type": "loss of water"
    },
    {
      "product": "CPC.CSCC=O",
      "reaction_energy": 0.62
    },
    {
      "product": "CPCC=O.CSC",
      "reaction_energy": 0.59
    },
    {
      "product": "CPCCC(O)SC",
      "reaction_energy": 0.02
    }
  ]
}

{
  "reactant": "C=CCC(=O)O/N=C/COC",
  "reactions_ev": [
    {
      "product": "C=CCC(=O)O.COCC#N",
      "reaction_energy": -1.44
    },
    {
      "product": "C=CC=C=O.COC/C=[NH+]/[O-]",
      "reaction_energy": 1.79
    },
    {
      "product": "C=CCC(=O)ONC=C.C=O",
      "reaction_energy": 0.74,
      "type": "loss of formaldehyde"
    },
    {
      "product": "C=CC=C=O.COC/C=N/O",
      "reaction_energy": 1.31
    },
    {
      "product": "C/C=C/C(=O)O/N=C/COC",
      "reaction_energy": -0.18,
      "type": "[1,3] hydrogen shift"
    }
  ]
}

{
  "reactant": "C=C(CS)N(C)N",
  "reactions_ev": [
    {
      "product": "CN(N)C1(C)CS1",
      "reaction_energy": -0.24
    },
    {
      "product": "C=NC(=C)CS.N",
      "reaction_energy": -0.37,
      "type": "loss of ammonia"
    },
    {
      "product": "C=CN(C)N.C=S",
      "reaction_energy": 1.17
    }
  ]
}

{
  "reactant": "CN(CF)NCO",
  "reactions_ev": [
    {
      "product": "C=O.CN(N)CF",
      "reaction_energy": 0.72,
      "type": "loss of formaldehyde"
    },
    {
      "product": "C=NN(C)CF.O",
      "reaction_energy": 0.2,
      "type": "loss of water"
    },
    {
      "product": "CN([CH-]F)[NH2+]CO",
      "reaction_energy": 3.06,
      "type": "[1,3] hydrogen shift"
    }
  ]
}

{
  "reactant": "C#CCC(=O)O/N=C\\CCO",
  "reactions_ev": [
    {
      "product": "C#CC=C=O.[O-]/[NH+]=C\\CCO",
      "reaction_energy": 1.65
    },
    {
      "product": "C#CCC(=O)O/N=C\\C.C=O",
      "reaction_energy": 0.79,
      "type": "loss of formaldehyde"
    }
  ]
}

{
  "reactant": "NC/C=N/OC(=O)CF",
  "reactions_ev": [
    {
      "product": "N#CCN.O=C(O)CF",
      "reaction_energy": -1.48
    },
    {
      "product": "C#N.C=N.O=C(O)CF",
      "reaction_energy": -0.3
    },
    {
      "product": "NC/C=[NH+]/[O-].O=C=CF",
      "reaction_energy": 2.48
    },
    {
      "product": "N/C=C/NOC(=O)CF",
      "reaction_energy": 0.23,
      "type": "[1,3] hydrogen shift"
    }
  ]
}